Partners for O=C=Cc1ccco1: lowest calculated barriers found (gas phase, no zero-point energy; relative to separate molecules; machine-learned potential)

- methylborane → CBC1C=CO/C1=C/C=O (barrier 0.06 ± 0.03 eV, reaction energy -0.99 ± 0.03 eV)
- phosphaethene → O=C=C[C@@]12C=C[C@@H](CP1)O2 (barrier 0.42 ± 0.03 eV, reaction energy -0.80 ± 0.03 eV)
- 1,3-butadiene → C=C[C@@H]1CC(=O)[C@@H]1c1ccco1 (barrier 0.70 ± 0.02 eV, reaction energy -0.95 ± 0.02 eV)
- hydroxyborane → O=CC(BO)c1ccco1 (barrier 0.70 ± 0.03 eV, reaction energy -1.41 ± 0.03 eV)
- methyl vinyl ether → CO[C@@H]1CC(=O)C=C2OC=C[C@@H]21 (barrier 0.89 ± 0.02 eV, reaction energy -1.44 ± 0.02 eV)
- methanethiol → CSC(=O)/C=C1\CC=CO1 (barrier 0.95 ± 0.03 eV, reaction energy -1.06 ± 0.03 eV)
- pyrrole → O=C1[C@@H]2C=C[C@@H](N2)[C@@H]1c1ccco1 (barrier 1.17 ± 0.04 eV, reaction energy -0.30 ± 0.04 eV)
- silane → O=CC([SiH3])c1ccco1 (barrier 1.19 ± 0.03 eV, reaction energy -1.23 ± 0.03 eV)
- methanol → CO/C(O)=C/c1ccco1 (barrier 1.24 ± 0.02 eV, reaction energy -0.91 ± 0.02 eV)
- phenol → O=C1C=CC=CC1C(=O)Cc1ccco1 (barrier 1.33 ± 0.03 eV, reaction energy -0.36 ± 0.03 eV)
- hydrogen fluoride → O=C(F)Cc1ccco1 (barrier 1.41 ± 0.03 eV, reaction energy -1.24 ± 0.03 eV)